Easiest calculated reactions found for CS, by partner (electronic energies, gas phase; relative to separate molecules; products apart, ions in contact; closed-shell steps only; machine-learned potential)

- hydrogen sulfide → [CH2-][SH+]S.[H][H] (barrier 327 ± 1 kJ/mol, reaction energy 253 ± 1 kJ/mol)
- pyridine → CSC1C=CC=CN1 (barrier 135 ± 3 kJ/mol, reaction energy 23 ± 2 kJ/mol)
- ozone → C[S+]=O.[O-]O (barrier 34 ± 2 kJ/mol, reaction energy -203 ± 9 kJ/mol)
- formaldehyde oxide → CSCOO (barrier -20 ± 1 kJ/mol, reaction energy -221 ± 2 kJ/mol)
- methyl vinyl ether → COC(C)SC (barrier 164 ± 2 kJ/mol, reaction energy -96 ± 2 kJ/mol)
- nitrone → CSCN(C)O (barrier 52 ± 2 kJ/mol, reaction energy -81 ± 2 kJ/mol)